Lowest calculated barriers found (gas phase, no zero-point energy; machine-learned potential)

C#C/C(Cl)=C(/F)C(=C)CC
1. CCC1=C(F)C(Cl)=C=CC1; Ea = 34.0 ± 0.7 kcal/mol, ΔE +6.3 ± 0.7 kcal/mol

* * *

CC1=CCC(O)OC1
1. C/C(=C/CC=O)CO; Ea = 47.7 ± 0.3 kcal/mol, ΔE +9.7 ± 0.3 kcal/mol
2. C=CC(C)COC=O; Ea = 60.1 ± 0.3 kcal/mol, ΔE +0.2 ± 0.3 kcal/mol
3. C[C@]12CC[C@H](OC1)O2; Ea = 72.1 ± 0.3 kcal/mol, ΔE -3.5 ± 0.3 kcal/mol
4. C/C(=C/C=C/O)CO; Ea = 74.2 ± 0.3 kcal/mol, ΔE +15.3 ± 0.3 kcal/mol
5. C/C=C(/C)COC=O; Ea = 82.5 ± 0.3 kcal/mol, ΔE -1.9 ± 0.3 kcal/mol